Calculated reaction path (electronic energies, gas phase; ±3 kJ/mol)

C=CC(C)(/N=C/O)OC → C=CC(C)(NC=O)OC ([1,3] hydrogen shift)

Reactant (Å):
C 1.799 1.484 0.207
C 1.228 0.612 -0.618
C -0.030 -0.170 -0.304
C 0.134 -1.631 -0.716
N -1.078 0.386 -1.138
C -2.098 0.894 -0.600
O -3.088 1.421 -1.345
O -0.392 -0.041 1.062
C 0.371 -0.803 1.979
H 2.682 2.030 -0.089
H 1.381 1.684 1.183
H 1.639 0.435 -1.604
H 0.304 -1.673 -1.789
H 0.978 -2.096 -0.210
H -0.778 -2.180 -0.486
H -2.300 0.970 0.461
H -2.821 1.314 -2.266
H 1.442 -0.709 1.791
H 0.094 -1.858 1.949
H 0.150 -0.408 2.966

Transition state (Å), 166 kJ/mol above it:
C 1.071 1.805 0.618
C 1.074 0.595 0.063
C -0.169 -0.268 -0.091
C 0.097 -1.424 -1.048
N -1.303 0.489 -0.572
C -1.358 1.510 -1.371
O -2.592 1.787 -1.596
O -0.627 -0.741 1.169
C 0.311 -1.494 1.913
H 1.985 2.367 0.733
H 0.154 2.257 0.973
H 2.007 0.159 -0.274
H 0.352 -1.029 -2.031
H 0.927 -2.041 -0.707
H -0.798 -2.036 -1.133
H -0.537 2.067 -1.803
H -2.598 0.735 -0.787
H 1.212 -0.914 2.128
H 0.590 -2.420 1.407
H -0.180 -1.742 2.848

Product (Å), at -27 kJ/mol:
C 0.971 1.852 0.740
C 1.024 0.675 0.124
C -0.197 -0.204 -0.089
C 0.097 -1.300 -1.107
N -1.352 0.579 -0.489
C -1.388 1.439 -1.534
O -2.398 1.963 -1.957
O -0.659 -0.760 1.136
C 0.276 -1.546 1.846
H 1.864 2.440 0.900
H 0.032 2.253 1.093
H 1.971 0.284 -0.229
H 0.302 -0.851 -2.078
H 0.966 -1.889 -0.818
H -0.770 -1.951 -1.196
H -0.397 1.642 -1.961
H -2.233 0.292 -0.092
H 1.190 -0.988 2.054
H 0.526 -2.465 1.314
H -0.204 -1.803 2.785

Bond lengths, start to saddle to product (Å; atoms in order): O7–H17 0.96, 1.33, 2.51; N5–H17 2.27, 1.34, 1.01